Isomers, calculated energies in kcal/mol (gas phase, electronic energies; best shapes found; from a machine-learned potential, ±0.6 kcal/mol)

COCSSCC(C)=O  0.0
COCSSCCC=O  4.0
COCSS/C=C\CO  17.6
COCSSCC1CO1  27.7
COC[S+]1[CH-]C(O)CS1  47.2